Calculated reaction path (electronic energies, gas phase; ±0.7 kcal/mol)

C[C@]1(CN)CC[C@@H](Br)S1 → CC1(C[NH3+])CC=CS1.[Br-] (loss of bromide)

Start (Å)
C 0.699 -1.006 -1.878
C 0.344 -0.259 -0.598
C 1.642 0.072 0.142
N 1.419 0.811 1.376
C -0.664 -1.047 0.249
C -1.495 -0.082 1.084
C -1.857 1.094 0.184
Br -2.125 2.728 1.234
S -0.545 1.289 -1.041
H 1.361 -0.414 -2.510
H -0.197 -1.242 -2.447
H 1.214 -1.936 -1.629
H 2.122 -0.877 0.399
H 2.303 0.589 -0.565
H 1.049 1.730 1.157
H 2.296 0.955 1.859
H -0.137 -1.760 0.885
H -1.311 -1.612 -0.427
H -0.899 0.280 1.916
H -2.402 -0.545 1.470
H -2.808 0.969 -0.322

Saddle point (Å), 35.5 kcal/mol above the start
C 0.688 -1.190 -1.857
C 0.329 -0.319 -0.660
C 1.617 0.232 -0.023
N 1.441 0.605 1.360
C -0.609 -1.028 0.337
C -1.722 -0.080 0.757
C -1.909 0.913 -0.245
Br -1.170 2.509 2.514
S -0.661 1.119 -1.301
H 1.368 -0.673 -2.535
H -0.199 -1.490 -2.413
H 1.190 -2.088 -1.497
H 2.346 -0.581 -0.061
H 2.004 1.026 -0.680
H 0.816 1.397 1.504
H 2.328 0.843 1.782
H -0.025 -1.349 1.196
H -1.046 -1.902 -0.150
H -1.407 0.699 1.606
H -2.632 -0.518 1.158
H -2.733 1.615 -0.253

Product (Å), 2.0 kcal/mol from the start
C 0.948 -1.295 -1.646
C 0.247 -0.330 -0.700
C 1.323 0.369 0.133
N 0.759 1.412 1.024
C -0.803 -1.031 0.184
C -1.959 -0.095 0.365
C -2.021 0.899 -0.522
Br 0.094 -0.053 3.567
S -0.679 0.944 -1.663
H 1.656 -0.779 -2.294
H 0.216 -1.804 -2.270
H 1.494 -2.044 -1.070
H 1.813 -0.357 0.784
H 2.056 0.830 -0.526
H 0.034 1.934 0.531
H 1.478 2.059 1.332
H -0.369 -1.319 1.144
H -1.150 -1.940 -0.316
H 0.370 0.941 1.946
H -2.698 -0.247 1.138
H -2.796 1.645 -0.601

Changing bonds at start, saddle and product (Å; atoms numbered as listed): C6–H19 1.09, 1.19, 3.00; C7–Br8 1.96, 3.27, 4.70; N4–H19 2.44, 2.86, 1.11